Computed reactions and their energies (electronic energies, gas phase; relative to separate molecules; products apart, ions in contact; machine-learned potential)

{
  "reactant": "O=C(O)CCS.O=[O+][O-]",
  "reactions_kj_mol": [
    {
      "product": "O=[S+]CCC(=O)O.[O-]O",
      "reaction_energy": -208,
      "error": 9
    },
    {
      "product": "O=C(O)CC[S-].O=[O+]O",
      "reaction_energy": 10,
      "error": 9,
      "type": "hydrogen transfer between molecules"
    }
  ]
}

{
  "reactant": "CS.O=COO",
  "reactions_kj_mol": [
    {
      "product": "C[SH]=O.O=CO",
      "reaction_energy": -167,
      "error": 2
    },
    {
      "product": "CSC=O.OO",
      "reaction_energy": 21,
      "error": 2
    }
  ]
}

{
  "reactant": "FC(F)(F)CS.Oc1ccccc1",
  "reactions_kj_mol": [
    {
      "product": "OC1(SCC(F)(F)F)C=CCC=C1",
      "reaction_energy": 58,
      "error": 4,
      "type": "addition"
    },
    {
      "product": "OC1=CC(SCC(F)(F)F)CC=C1",
      "reaction_energy": 48,
      "error": 4,
      "type": "addition"
    },
    {
      "product": "OC1=CCC(SCC(F)(F)F)C=C1",
      "reaction_energy": 52,
      "error": 4,
      "type": "addition"
    },
    {
      "product": "OC1(C(S)C(F)(F)F)C=CCC=C1",
      "reaction_energy": 68,
      "error": 4,
      "type": "addition"
    }
  ]
}

{
  "reactant": "C=CCCS.C=P",
  "reactions_kj_mol": [
    {
      "product": "CPC/C=C/CS",
      "reaction_energy": -129,
      "error": 2,
      "type": "addition"
    },
    {
      "product": "C=PCCCCS",
      "reaction_energy": -110,
      "error": 2,
      "type": "addition"
    },
    {
      "product": "SCC1CCPC1",
      "reaction_energy": -196,
      "error": 2
    }
  ]
}

{
  "reactant": "C=P.SCc1ccncc1",
  "reactions_kj_mol": [
    {
      "product": "CPC1C=NC=C/C1=C\\S",
      "reaction_energy": -21,
      "error": 3,
      "type": "addition"
    },
    {
      "product": "PCC1C=NC=C/C1=C\\S",
      "reaction_energy": 9,
      "error": 3,
      "type": "addition"
    },
    {
      "product": "PCSCc1ccncc1",
      "reaction_energy": -104,
      "error": 3,
      "type": "addition"
    },
    {
      "product": "C=PC1(CS)C=CN=CC1",
      "reaction_energy": 24,
      "error": 3,
      "type": "addition"
    }
  ]
}

{
  "reactant": "C=P.OCCCS",
  "reactions_kj_mol": [
    {
      "product": "CPOCCCS",
      "reaction_energy": -148,
      "error": 2,
      "type": "addition"
    },
    {
      "product": "OCCCSCP",
      "reaction_energy": -95,
      "error": 2,
      "type": "addition"
    },
    {
      "product": "PCOCCCS",
      "reaction_energy": -62,
      "error": 2,
      "type": "addition"
    },
    {
      "product": "OCC(CP)CS",
      "reaction_energy": -101,
      "error": 2,
      "type": "addition"
    },
    {
      "product": "CPC(CO)CS",
      "reaction_energy": -114,
      "error": 2,
      "type": "addition"
    }
  ]
}